Calculated reactions, lowest barriers found (gas phase, electronic energies; products apart; closed-shell steps only)

reaction, barrier, reaction energy (kcal/mol)
CO/C(CN)=N/C(C)C -> COC1(NC(C)C)CN1 | 75.8 ± 0.6 | +22.4 ± 0.6
CO/C(CN)=N/C(C)C -> CC(C)N=C=CN.CO | 79.7 ± 0.6 | +38.1 ± 0.6
CO/C(CN)=N/C(C)C -> C=C(N=C(C)C)OC.N | 85.9 ± 2.1 | +19.6 ± 0.6
CO/C(CN)=N/C(C)C -> C.C/C=N\C(=C/N)OC | 88.5 ± 0.6 | +26.3 ± 0.6